Calculated relative energies of isomers, kJ/mol (gas phase, electronic energies; best shapes found; ±2 kJ/mol)

isomer,energy
O=C1OCN1CS,0
C=NCOC(=O)S,12
O=C1OC[NH+]1C[S-],167